Calculated barriers (gas phase, no zero-point energy; relative to separate molecules)

CS.O=C=Cc1cccs1
  CSC(=O)Cc1cccs1   activation energy 32.5 ± 0.7 kcal/mol  (addition)
  CSC1(C=C=O)C=CCS1   activation energy 42.2 ± 0.7 kcal/mol  (addition)
  CSCc1cccs1.[C-]#[O+]   activation energy 44.1 ± 2.1 kcal/mol
  CSC(=O)/C=C1/CC=CS1   activation energy 48.5 ± 0.7 kcal/mol  (addition)
  O=C(/C=C1\CC=CS1)CS   activation energy 57.3 ± 0.7 kcal/mol  (addition)

C=C=C(Br)CC=S
  C=CSCC#CBr   activation energy 33.5 ± 0.5 kcal/mol  ([3,3] sigmatropic shift)
  C#C[C@@]1(Br)C[C@H]1S   activation energy 34.9 ± 0.5 kcal/mol
  C#C[C@@]1(Br)C[C@@H]1S   activation energy 58.8 ± 0.5 kcal/mol
  S=CCC1=C(Br)C1   activation energy 61.6 ± 2.1 kcal/mol

NC=C=O.Nc1ccccc1
  N/C=C(/O)Nc1ccccc1   activation energy 23.7 ± 0.8 kcal/mol  (addition)
  N=C1C=CC=CC1C(=O)CN   activation energy 41.2 ± 0.8 kcal/mol  (addition)
  N=CC(=O)C1C=CC=C(N)C1   activation energy 46.6 ± 0.8 kcal/mol  (addition)
  N=CC(=O)C1C=CC(N)=CC1   activation energy 48.6 ± 0.8 kcal/mol  (addition)

C#CC1(C)NSCC=C1O
  C=C=C(C)NSCC=C=O   activation energy 50.5 ± 0.8 kcal/mol
  C=CC(=O)C1(C)C=CSN1   activation energy 56.2 ± 0.7 kcal/mol
  C#CC1(C)NSCCC1=O   activation energy 59.0 ± 0.7 kcal/mol  ([1,3] hydrogen shift)